Substituent effects on [R]C=O with methanethiol (addition), computed (gas phase, electronic energies; relative to separate molecules; closed-shell steps only; lowest routes found; machine-learned potential)

R = hydroxy: CS.O=CO → OC(O)CS

barrier, kJ/mol
CS.NC=O → NC(O)CS: 300 ± 2
CS.C[Si](C)(C)C=O → C[Si](C)(C)C(O)CS: 303 ± 2
CS.NCC=O → NCC(O)CS: 306 ± 2
C=O.CS → OCCS: 313 ± 1
CC=O.CS → CC(O)CS: 316 ± 2
CS.O=COC(F)(F)F → OC(CS)OC(F)(F)F: 328 ± 3
CS.O=CO → OC(O)CS: 329 ± 2
COC=O.CS → COC(O)CS: 337 ± 2